Isomers by computed energy, kcal/mol (electronic energies, gas phase; best shapes found; from a machine-learned potential, ±0.6 kcal/mol)

| isomer | energy |
|---|---|
| C=C1CCNC1(Cl)OO | 0.0 |
| C=C(C)C1(Cl)NCOO1 | 3.7 |
| C=N[C@@]1(Cl)OOC[C@@H]1C | 5.8 |
| C=NC1(Cl)OOC1(C)C | 14.8 |
| C=NC(Cl)(OO)C(=C)C | 16.7 |

| isomer | energy |
|---|---|
| CC(O)(Br)C(=O)C=S | 0.0 |
| C/C(O)=C(\Br)OC=S | 11.4 |
| CC(=O)[C@@]1(Br)O[C@H]1S | 14.6 |

| isomer | energy |
|---|---|
| CCC(N)SCl | 0.0 |
| CC(CCl)SN | 2.2 |
| CCC(Cl)SN | 3.0 |

| isomer | energy |
|---|---|
| CN1[C@@H](F)CCC[C@]1(N)F | 0.0 |
| CCCC(F)N(C)C(=N)F | 11.5 |
| CNC(F)CC/C=C(/N)F | 23.1 |